Isomers by computed energy, kcal/mol (electronic energies, gas phase; best shapes found; machine-learned potential)

N#C[C@]1(N)NON[C@H]1O < N=C1C=NNONC1O < NONN=C=C(N)C=O < N=[N+]=C=C(N)C(O)N[O-] < NC1=C=NNONC1O
0.0, 23.3 ± 0.6, 46.0 ± 0.6, 54.0 ± 2.1, 58.2 ± 0.6

---

CCPC1([SiH2]Br)CCC=C1N < CCP(Br)C1([SiH3])CCCC1=N < CCP(Br)C1([SiH3])CCC=C1N < CCP(Br)C([SiH3])CCC=C=N
0.0, 9.8 ± 0.8, 12.2 ± 0.8, 37.5 ± 0.8

---

COC(P)C(=O)O < OCC(O)(O)C=P < OC1(O)COC1P
0.0, 8.2 ± 0.5, 21.8 ± 0.5

---

C[C@H]1NC(=O)[C@@]1(S)Br < C[C@H]1N=C(O)[C@@]1(S)Br < C[C@H]1[NH+]=C(O)[C@@]1([S-])Br < C[C@H]1[NH2+]C(=O)[C@@]1([S-])Br
0.0, 15.2 ± 0.6, 27.2 ± 0.6, 31.0 ± 0.6